Calculated reaction path (gas phase, no zero-point energy; ±0.018 eV)

CC1(O)OC(=O)N=CC1=S → CC(=O)C(=S)/C=N\C(=O)O

Reactant (Å):
C -1.23 -1.02 0.04
C 0.10 -0.51 -0.49
O 0.48 -1.32 -1.53
O 1.10 -0.64 0.55
C 1.14 0.22 1.59
O 1.80 -0.03 2.55
N 0.45 1.47 1.49
C -0.01 1.82 0.35
C 0.04 0.96 -0.84
S 0.09 1.57 -2.33
H -1.99 -0.92 -0.74
H -1.54 -0.46 0.92
H -1.11 -2.06 0.29
H 1.06 -0.83 -2.12
H -0.45 2.81 0.24

Transition state (Å), 1.34 eV above it:
C -1.28 -1.30 -0.65
C -0.06 -0.46 -0.50
O 1.07 -0.99 -0.73
O 0.01 -0.50 1.58
C 1.01 0.25 1.52
O 2.18 -0.12 1.21
N 0.78 1.65 1.53
C 0.18 2.00 0.46
C -0.22 1.05 -0.61
S -0.83 1.59 -2.01
H -1.49 -1.40 -1.71
H -2.12 -0.84 -0.15
H -1.06 -2.28 -0.23
H 1.81 -0.63 0.01
H -0.05 3.04 0.27

Product (Å), at -0.10 eV:
C -1.21 -1.42 -0.92
C -0.10 -0.42 -0.94
O 1.08 -0.71 -1.04
O -0.12 -0.19 1.85
C 0.91 0.39 1.60
O 2.13 -0.06 1.88
N 0.98 1.68 1.06
C 0.37 1.96 -0.02
C -0.44 1.05 -0.87
S -1.60 1.69 -1.81
H -1.92 -1.20 -1.72
H -1.74 -1.34 0.03
H -0.80 -2.42 -1.04
H 2.01 -0.95 2.24
H 0.36 3.00 -0.34

Bond lengths, start to saddle to product (Å; atoms in order): C2–O4 1.45, 2.08, 2.80; O3–H14 0.96, 1.11, 3.42; O6–H14 4.79, 1.36, 0.96


C=C(CC)C(O)O → C=C(C=O)CC.O (loss of water)

Reactant (Å):
C -0.28 -1.27 0.88
C -0.07 -0.07 0.34
C -0.15 0.23 -1.13
C -0.55 -0.94 -2.01
C 0.21 1.13 1.22
O 1.30 1.82 0.64
O 0.48 0.82 2.55
H -0.25 -1.41 1.95
H -0.50 -2.13 0.26
H -0.86 1.06 -1.27
H 0.82 0.63 -1.45
H 0.18 -1.75 -1.95
H -1.52 -1.34 -1.73
H -0.60 -0.63 -3.05
H -0.67 1.78 1.25
H 1.45 2.60 1.17
H 1.22 0.21 2.56

Transition state (Å), 1.98 eV above it:
C -0.32 -1.41 0.81
C -0.18 -0.16 0.37
C -0.31 0.29 -1.05
C -0.67 -0.80 -2.05
C 0.10 0.90 1.37
O 1.75 1.36 1.07
O 0.38 0.61 2.62
H -0.21 -1.62 1.86
H -0.56 -2.23 0.14
H -1.06 1.09 -1.09
H 0.63 0.76 -1.34
H 0.09 -1.58 -2.06
H -1.62 -1.26 -1.80
H -0.75 -0.39 -3.05
H -0.42 1.85 1.16
H 1.82 2.33 1.06
H 1.52 1.01 2.18

Product (Å), at 0.21 eV:
C -0.45 -1.49 0.83
C -0.45 -0.22 0.41
C -0.65 0.25 -1.01
C -0.85 -0.87 -2.02
C -0.24 0.86 1.41
O 2.50 1.70 1.04
O 0.11 0.69 2.55
H -0.29 -1.70 1.87
H -0.59 -2.31 0.15
H -1.51 0.93 -1.03
H 0.22 0.85 -1.28
H 0.01 -1.54 -2.03
H -1.73 -1.46 -1.79
H -0.97 -0.46 -3.02
H -0.42 1.89 1.03
H 3.34 2.14 1.18
H 2.18 1.49 1.92

Changing bonds at start, saddle and product (Å; atoms numbered as listed): C5–O6 1.41, 1.73, 2.89; O7–H17 0.96, 1.29, 2.31; O6–H17 2.51, 1.19, 0.96


C=CCCON → CC1CCON1

Reactant (Å):
C -0.39 2.13 -0.02
C -0.30 1.00 -0.72
C -1.07 -0.24 -0.42
C -0.21 -1.46 -0.14
O 0.57 -1.32 1.04
N 1.79 -0.64 0.71
H -1.05 2.19 0.84
H 0.17 3.01 -0.28
H 0.37 0.96 -1.57
H -1.71 -0.49 -1.28
H -1.73 -0.07 0.43
H -0.84 -2.33 0.05
H 0.46 -1.68 -0.98
H 2.47 -1.10 1.31
H 1.67 0.30 1.10

Transition state (Å), 2.38 eV above it:
C 0.08 1.93 0.26
C 0.19 0.61 -0.42
C -0.99 -0.35 -0.27
C -0.33 -1.70 -0.07
O 0.83 -1.46 0.76
N 1.16 -0.09 0.55
H -0.94 2.25 0.44
H 0.67 2.72 -0.21
H 0.62 0.56 -1.42
H -1.64 -0.32 -1.13
H -1.56 -0.07 0.62
H -0.94 -2.42 0.46
H 0.00 -2.12 -1.02
H 2.14 -0.05 0.25
H 0.90 0.76 1.28

Product (Å), at -0.73 eV:
C 0.11 1.73 0.62
C 0.32 0.62 -0.39
C -0.89 -0.35 -0.45
C -0.30 -1.64 0.12
O 0.87 -1.23 0.84
N 1.46 -0.22 0.02
H -0.77 2.32 0.36
H 0.98 2.38 0.66
H 0.55 1.03 -1.37
H -1.26 -0.49 -1.46
H -1.70 0.02 0.17
H -0.94 -2.16 0.82
H -0.00 -2.33 -0.68
H 1.80 -0.72 -0.80
H -0.04 1.30 1.61

Bond lengths, start to saddle to product (Å; atoms in order): N6–H15 1.02, 1.15, 2.66; C1–H15 2.98, 1.75, 1.09; C2–N6 3.02, 1.54, 1.47